Calculated reaction energies (gas phase, electronic energies; from a machine-learned potential, ±2 kJ/mol)

N#Cc1cc[cH:2][nH:1]1 → N#CC1=[N:1][CH2:2]C=C1 ([1,5] hydrogen shift): broken N1–H3; formed C2–H3; energy change 77 kJ/mol

N#C[c:1]1ccc[nH:2]1 → N#C[CH:1]1C=CC=[N:2]1 ([1,5] hydrogen shift): broken N2–H3; formed C1–H3; energy change 91 kJ/mol

C(c1ccc[nH:1]1)#[N:2] → C(=C1C=CC=[N:1]1)=[NH:2] (hydrogen shift): broken N1–H3; formed N2–H3; energy change 145 kJ/mol

c1c[cH:1][c:2]([C:3]#[N:4])[nH]1 → C1=C[CH:1]([N+:4]#[C-:3])[C:2]N1 ([2,2] sigmatropic shift): broken C2–C3; formed C1–N4; energy change 338 kJ/mol